Isomers, calculated energies in kcal/mol (electronic energies, gas phase; best shapes found; from a machine-learned potential, ±0.7 kcal/mol)

CNC(C)(C[SiH2]C)C(C)=S < C=N[C@@](C)(C[SiH2]C)[C@H](C)S < C=C(S)C(C)(C[SiH2]C)NC
0, 2, 6